Isomers, calculated energies in eV (electronic energies, gas phase; best shapes found; from a machine-learned potential, ±0.02 eV)

| isomer | energy |
|---|---|
| C=CC(=S)C=C=CC | 0.00 |
| C#C/C=C(/C=C)SC | 0.35 |
| C#CC1CC=C1SC | 0.71 |

| isomer | energy |
|---|---|
| FC1(F)CCCC1 | 0.00 |
| C=CCC(C)(F)F | 0.59 |
| C=CC(C)(F)CF | 1.08 |

| isomer | energy |
|---|---|
| C/C(N)=C(\C)C(=O)CS | 0.00 |
| CC(=N)/C(C)=C(\O)CS | 0.25 |
| CC(=N)C(C)C(=O)CS | 0.29 |
| CC(=N)[C@@H](C)[C@]1(O)CS1 | 0.49 |
| C/C(N)=C(\C)C1(O)CS1 | 0.75 |

| isomer | energy |
|---|---|
| CC(=O)/C=N/CCl | 0.00 |
| C/C(O)=C\N=C\Cl | 0.17 |
| C=C(O)/C=N/CCl | 0.18 |
| C=NC(Cl)C(=C)O | 0.51 |
| C=C([O-])/C=[NH+]/CCl | 1.11 |
| OC1=CN(CCl)C1 | 1.20 |